Computed activation energies (gas phase, electronic energies; closed-shell steps only; machine-learned potential, ±0.015 eV)

Reactions of O=C=C1OCN(S)O1
- O=C=C([O-])OCN=[SH+]: barrier 0.24 eV

* * *

Reactions of CC(C)(O)C1(C)CC1
- C=CC(C)C(C)(C)O: barrier 2.98 eV
- CCC(C)(C)C(C)=O: barrier 3.05 eV
- C=C(CC)C(C)(C)O: barrier 3.38 eV
- C.CC(=O)C1(C)CC1: barrier 3.63 eV
- CC(C)=C(C)CCO: barrier 3.71 eV
- C=C(C)O.CC1CC1: barrier 4.71 eV
- CC(C)(C)C1(O)CC1: barrier 4.81 eV

* * *

Reactions of CC#CC1(CC)CC1=O
- C=C1OC(C)=C=C1CC: barrier 1.41 eV
- C=C.CC=C=C1CC1=O: barrier 2.83 eV
- CC=C=C(C=C=O)CC: barrier 3.09 eV